Calculated reaction energies (gas phase, no zero-point energy; products apart; ±0.6 kcal/mol)

reaction, reaction energy (kcal/mol)
CO/C(C)=N/[C@@H](F)[C@H](C)Cl>>C=C(/N=C/C(C)Cl)OC.F,24.0
C=C1NCNC(C)O1>>CC1CC(=O)NCN1,-28.3
C=C1NCNC(C)O1>>C/C=N/CNC(C)=O,-17.8
C=C1NCNC(C)O1>>C/C=N\CNC(C)=O,-14.6
C=C1NCNC(C)O1>>C=CNCNC(C)=O,-14.8
C=C1NCNC(C)O1>>C=NC(C)OC(C)=N,-0.4
C=C1NCNC(C)O1>>C=NC(C)OC(=C)N,12.5
C=C1NCNC(C)O1>>C=C=NCNC(C)O,19.4
C=C(O)S/C(=C/C)C(O)([SiH3])Cl>>C=C/C(SC(=C)O)=C(/O)[SiH3].Cl,7.4
C=C(O)S/C(=C/C)C(O)([SiH3])Cl>>C/C=C1/S[C@@](C)(O)O[C@]1([SiH3])Cl,-21.0
C=C(O)S/C(=C/C)C(O)([SiH3])Cl>>C/C=C(/S)C(O)([SiH3])Cl.C=C=O,15.0
C=C(O)S/C(=C/C)C(O)([SiH3])Cl>>C/C=C1/S[C@@H](O)C[SiH2][C@]1(O)Cl,-25.0
CCC(C)(Cl)OF>>CCC(C)(F)OCl,-39.9
CCC(C)(Cl)OF>>CCC(F)(Cl)OC,-72.1
C[C@@]1(N)C(=O)[Si@@H]2S[C@@H]21>>C/C(N)=C/S[SiH]=C=O,-2.7
C[C@@]1(N)C(=O)[Si@@H]2S[C@@H]21>>CC1(N)C([O-])=[Si]2[SH+]C21,19.3
FC(=C=S)[C@@H]1O[C@@H]1Cl>>O=C/C=C(/F)C(=S)Cl,-32.2
FC(=C=S)[C@@H]1O[C@@H]1Cl>>FC1=COC(Cl)C1=S,-37.2
FC(=C=S)[C@@H]1O[C@@H]1Cl>>F.S=C=C=C1OC1Cl,14.6